Loss of methane, calculated reaction energy (electronic energies, gas phase; products apart, ions in contact; closed-shell steps only)

(reaction energy; kcal/mol)
CC(=O)C(C)/C=C(/C)N | C.CC(=N)/C=C\C(C)=O | 23.8 ± 0.6
COC(C)(O)C(C)(N)N | C.COC(=O)C(C)(N)N | 0.7 ± 0.6
CC/C(Cl)=C(\NC)OC | C.C=C(Cl)/C(=N/C)OC | 14.6 ± 0.6
CN1[PH]2=CC12CN | C.NCC12C=P1=N2 | 35.2 ± 0.5
C/C=N/C(F)C1=CC1(C)C | C.C/C=N/C(F)=C1C=C\1C | 20.2 ± 0.7
CNC(C)/C(P)=N\N | C.CN/C=C(\P)N=N | 18.4 ± 0.6
CC(C)=C1SCOC1(C)C | C.C=C(C)C1=C(C)OCS1 | 18.5 ± 0.7
COC1=C2CC21 | C.O=C1C2=C1C2 | 8.5 ± 0.2
C/[O+]=C/P(C)C | C.CP(C)C#[O+] | -1.2 ± 0.4
CC(O)C1=CPOCC1 | C.O=CC1=CPOCC1 | 7.5 ± 0.6
C[C@@H](C=N)[C@@](C)(O)[C@H](C)O | C.C[C@@H](C=N)C(=O)[C@H](C)O | 7.0 ± 0.7
CC=C=C(C(C)C)C(C)O | C.CC=C=C(C=O)C(C)C | 6.5 ± 0.4
CN[C@]1(C)CN(C)[Si@@H](C)C1 | C.C/N=C1/CN(C)[SiH](C)C1 | 12.3 ± 0.7